O=C/C=C/C(=O)O with 9 partners: lowest calculated barriers found (gas phase, electronic energies; relative to separate molecules; ±0.7 kcal/mol)

barrier and reaction energy in kcal/mol
formonitrile oxide → O=C[C@H]1C=NO[C@@H]1C(=O)O   9.6   -37.2
phosphaethene → CPOC(=O)/C=C/C=O   12.7   -33.3
pyrrole → O=C[C@H]1[C@H](C(=O)O)[C@H]2C=C[C@@H]1N2   14.4   -3.4
hydroxylamine → O=C(O)C(/C=C\O)NO   15.0   -14.8
isoprene → CC1=CC[C@H](C=O)[C@@H](C(=O)O)C1   16.2   -43.4
pyridine → O=C[C@H]1[C@H](C(=O)O)[C@@H]2C=C[C@H]1N=C2   24.1   -4.6
nitric acid → O=C[C@H]1ON(O)O[C@@H]1C(=O)O   31.4   -1.9
dimethylamine → CN(C)C(O)(O)/C=C/C=O   33.6   -0.9
furan → O=C/C=C/C(=O)OC1CC=CO1   35.9   -1.8